Calculated reaction path (gas phase, electronic energies; ±3 kJ/mol)

C=C[C@]1(C)[C@H](O)[C@@H](F)[C@H]1F → C/C=C(/C)[C@H](F)[C@H](F)C=O

20
reactant, positions in Å
C -2.159 -1.126 0.381
C -0.923 -1.318 -0.085
C 0.103 -0.262 -0.343
C 1.061 -0.696 -1.444
C 0.899 0.237 0.923
O 0.174 0.174 2.125
C 0.812 1.672 0.383
F 1.926 2.019 -0.345
C -0.344 1.203 -0.518
F -0.372 1.689 -1.795
H -2.557 -0.141 0.580
H -2.819 -1.964 0.557
H -0.594 -2.337 -0.266
H 0.522 -0.831 -2.380
H 1.523 -1.645 -1.169
H 1.845 0.037 -1.608
H 1.908 -0.165 1.023
H -0.380 -0.614 2.100
H 0.611 2.450 1.115
H -1.303 1.413 -0.047

20
transition state, 122 kJ/mol above the reactant
C -1.823 -1.041 0.874
C -0.853 -1.288 -0.102
C -0.001 -0.316 -0.629
C 1.068 -0.719 -1.613
C 0.837 0.305 1.082
O 0.080 0.096 2.105
C 0.702 1.646 0.359
F 1.876 1.949 -0.293
C -0.360 1.161 -0.615
F -0.326 1.752 -1.853
H -2.394 -0.119 0.843
H -2.358 -1.888 1.279
H -0.525 -2.315 -0.225
H 0.688 -0.640 -2.632
H 1.374 -1.749 -1.434
H 1.940 -0.075 -1.543
H 1.805 -0.193 1.015
H -0.884 -0.577 1.749
H 0.434 2.477 1.007
H -1.349 1.324 -0.187

20
product, -55 kJ/mol relative to the reactant
C -1.595 -1.362 0.997
C -0.652 -1.424 -0.164
C -0.079 -0.419 -0.839
C 0.826 -0.671 -2.010
C 0.906 1.009 1.714
O 0.002 1.033 2.510
C 0.802 1.654 0.346
F 2.024 1.522 -0.281
C -0.314 1.020 -0.466
F -0.476 1.783 -1.617
H -1.912 -0.355 1.249
H -2.480 -1.963 0.786
H -0.401 -2.427 -0.496
H 0.462 -0.150 -2.895
H 0.867 -1.736 -2.227
H 1.836 -0.311 -1.819
H 1.872 0.523 1.925
H -1.128 -1.783 1.889
H 0.596 2.719 0.461
H -1.223 1.132 0.124

Bond lengths, start to saddle to product (Å; atoms in order): C3–C5 1.58, 2.00, 3.09; O6–H18 0.96, 1.23, 3.10; C1–H18 2.53, 1.37, 1.09


C/N=C(\Cl)[C@@H](CN)[C@@H](C)F → C=CC(CN)/C(Cl)=N/C.F (loss of hydrogen fluoride)

22
reactant, positions in Å
C 1.589 0.886 2.427
N 0.665 0.551 1.361
C 0.987 -0.252 0.457
Cl 2.571 -1.038 0.385
C 0.058 -0.638 -0.668
C -1.324 -0.985 -0.123
N -1.241 -2.208 0.664
C -0.027 0.446 -1.742
C -0.602 1.769 -1.305
F 1.262 0.667 -2.229
H 1.187 1.722 2.991
H 1.705 0.032 3.094
H 2.573 1.147 2.038
H 0.473 -1.523 -1.151
H -1.654 -0.181 0.533
H -2.027 -1.044 -0.964
H -1.070 -3.006 0.066
H -2.110 -2.382 1.148
H -0.604 0.042 -2.576
H -0.034 2.181 -0.475
H -0.576 2.463 -2.142
H -1.636 1.646 -0.988

22
transition state, 258 kJ/mol above the reactant
C 1.789 0.936 2.119
N 0.720 0.602 1.197
C 0.896 -0.268 0.312
Cl 2.394 -1.163 0.116
C -0.186 -0.660 -0.666
C -1.459 -1.063 0.091
N -1.180 -2.251 0.886
C -0.556 0.429 -1.625
C -0.666 1.788 -1.309
F 1.206 0.698 -2.440
H 1.448 1.722 2.785
H 2.069 0.061 2.706
H 2.674 1.275 1.580
H 0.170 -1.510 -1.245
H -1.723 -0.248 0.762
H -2.276 -1.188 -0.630
H -1.075 -3.064 0.293
H -1.943 -2.440 1.520
H -0.962 0.083 -2.566
H 0.485 1.667 -1.886
H -1.284 2.402 -1.947
H -0.517 2.090 -0.284

22
product, 48 kJ/mol relative to the reactant
C 1.358 0.818 2.574
N 0.367 0.376 1.615
C 0.684 -0.135 0.521
Cl 2.372 -0.342 -0.014
C -0.303 -0.592 -0.519
C -1.639 -0.980 0.115
N -1.484 -2.201 0.898
C -0.508 0.451 -1.586
C -0.147 1.734 -1.509
F 2.024 0.633 -3.550
H 0.904 1.552 3.233
H 1.673 -0.035 3.174
H 2.239 1.244 2.094
H 0.116 -1.482 -0.995
H -1.950 -0.175 0.777
H -2.384 -1.063 -0.684
H -1.513 -3.016 0.299
H -2.238 -2.296 1.563
H -1.029 0.103 -2.471
H 1.483 0.752 -2.811
H -0.366 2.419 -2.314
H 0.365 2.129 -0.642

Bond lengths, start to saddle to product (Å; atoms in order): C8–F10 1.40, 1.96, 3.21; C9–H20 1.09, 1.29, 2.31; F10–H20 2.65, 1.33, 0.92